Calculated start, saddle point and product (gas phase, no zero-point energy; machine-learned potential, ±0.6 kcal/mol)

CCC1=C=C(O)O[C@@H](C)[C@H]1O → CCC(=C=C=O)[C@H](O)[C@H](C)O

Reactant (Å):
C 1.928 -0.584 -2.034
C 0.671 -1.432 -1.832
C -0.313 -0.771 -0.916
C -1.426 -0.126 -1.293
C -2.001 0.729 -0.409
O -3.307 0.958 -0.310
O -1.277 1.503 0.419
C -0.000 0.924 0.800
C 0.219 1.318 2.242
C 0.036 -0.593 0.547
O -0.892 -1.295 1.359
H 2.628 -1.081 -2.705
H 1.666 0.381 -2.466
H 2.446 -0.404 -1.092
H 0.951 -2.408 -1.425
H 0.183 -1.604 -2.790
H -3.444 1.546 0.439
H 0.759 1.377 0.158
H 0.203 2.401 2.346
H -0.565 0.906 2.875
H 1.188 0.952 2.585
H 1.060 -0.928 0.750
H -0.589 -1.256 2.269

Transition state (Å), 43.1 kcal/mol above it:
C 1.956 -0.516 -2.006
C 0.720 -1.404 -1.853
C -0.317 -0.772 -0.977
C -1.485 -0.258 -1.404
C -2.145 0.553 -0.555
O -3.252 0.897 -0.079
O -1.259 1.554 0.239
C -0.057 0.951 0.795
C 0.002 1.283 2.268
C -0.005 -0.564 0.492
O -0.952 -1.283 1.267
H 2.698 -0.993 -2.645
H 1.684 0.439 -2.454
H 2.430 -0.315 -1.044
H 1.017 -2.369 -1.430
H 0.276 -1.593 -2.828
H -2.379 1.564 0.660
H 0.769 1.422 0.261
H 0.005 2.360 2.415
H -0.858 0.867 2.790
H 0.915 0.876 2.703
H 1.014 -0.891 0.727
H -0.657 -1.293 2.181

Product (Å), at -12.6 kcal/mol:
C 1.837 -0.327 -1.812
C 0.637 -1.271 -1.741
C -0.512 -0.762 -0.916
C -1.727 -0.602 -1.449
C -2.913 -0.230 -1.040
O -4.032 0.063 -0.903
O -1.038 1.823 0.539
C 0.107 1.031 0.767
C 0.667 1.257 2.162
C -0.222 -0.459 0.536
O -1.366 -0.805 1.310
H 2.597 -0.741 -2.473
H 1.543 0.646 -2.203
H 2.299 -0.178 -0.837
H 0.959 -2.224 -1.309
H 0.265 -1.474 -2.742
H -1.771 1.389 0.988
H 0.841 1.352 0.030
H 0.883 2.313 2.303
H -0.059 0.965 2.924
H 1.584 0.686 2.315
H 0.639 -1.060 0.846
H -1.096 -0.876 2.227

Changing bonds at start, saddle and product (Å; atoms numbered as listed): C5-O7 1.34, 1.56, 3.20; O6-H17 0.96, 1.32, 3.23; O7-H17 2.17, 1.20, 0.96


O=CC(/C=C/[N+](=O)[O-])C1CC1 → O=C[C@H](C1CC1)[C@@H]1C=[N+]([O-])O1 (ring closure (ring of 4))

Reactant (Å):
C -1.778 1.241 -0.797
C -1.105 0.442 0.024
C 0.366 0.434 0.295
C 1.220 1.480 -0.383
O 0.851 2.288 -1.197
N -3.223 1.066 -0.928
O -3.785 1.866 -1.664
O -3.780 0.166 -0.317
C 0.949 -0.931 -0.027
C 2.142 -1.428 0.741
C 0.790 -2.046 0.965
H -1.398 2.039 -1.406
H -1.679 -0.311 0.550
H 0.511 0.583 1.373
H 2.281 1.434 -0.079
H 0.894 -1.203 -1.072
H 2.882 -2.003 0.209
H 2.534 -0.791 1.521
H 0.280 -1.818 1.890
H 0.616 -3.040 0.584

Transition state (Å), 48.2 kcal/mol above it:
C -1.699 1.488 -1.085
C -1.094 0.357 -0.483
C 0.287 0.316 0.091
C 1.231 1.371 -0.445
O 1.083 1.955 -1.489
N -2.895 1.495 -0.469
O -3.927 2.103 -0.678
O -2.771 0.630 0.546
C 0.949 -1.037 -0.063
C 1.945 -1.493 0.966
C 0.589 -2.136 0.894
H -1.350 2.247 -1.755
H -1.564 -0.612 -0.610
H 0.167 0.507 1.166
H 2.128 1.538 0.175
H 1.142 -1.326 -1.087
H 2.797 -2.060 0.626
H 2.142 -0.831 1.798
H -0.122 -1.901 1.674
H 0.526 -3.140 0.506

Product (Å), at 16.7 kcal/mol:
C -1.672 1.594 -1.147
C -0.968 0.301 -0.924
C 0.331 0.323 -0.150
C 1.390 1.079 -0.915
O 1.196 1.623 -1.976
N -2.668 1.230 -0.376
O -3.722 1.606 0.064
O -2.088 -0.098 -0.065
C 0.835 -1.061 0.182
C 1.646 -1.267 1.433
C 0.243 -1.797 1.349
H -1.562 2.519 -1.679
H -0.917 -0.352 -1.794
H 0.159 0.865 0.788
H 2.388 1.093 -0.444
H 1.112 -1.659 -0.677
H 2.461 -1.973 1.396
H 1.819 -0.405 2.060
H -0.529 -1.289 1.905
H 0.111 -2.863 1.253

Changing bonds at start, saddle and product (Å; atoms numbered as listed): C2-O8 2.71, 1.99, 1.47


CCC1([SiH3])CC1(C)C → CC/C([SiH3])=C/C(C)C

Reactant (Å):
C -1.891 -0.915 -1.732
C -0.486 -0.993 -1.145
C -0.315 -0.138 0.106
Si -1.092 -0.889 1.624
C -0.355 1.374 -0.072
C 0.941 0.717 0.289
C 2.039 0.682 -0.748
C 1.483 0.920 1.685
H -2.137 0.115 -1.991
H -1.971 -1.519 -2.634
H -2.642 -1.266 -1.024
H 0.227 -0.686 -1.910
H -0.243 -2.035 -0.912
H -0.183 -1.890 2.228
H -2.346 -1.586 1.270
H -1.417 0.130 2.644
H -0.461 1.732 -1.088
H -0.862 1.974 0.672
H 1.660 0.684 -1.766
H 2.670 1.565 -0.634
H 2.673 -0.198 -0.618
H 0.690 1.048 2.419
H 2.106 1.816 1.717
H 2.099 0.074 1.990

Transition state (Å), 65.1 kcal/mol above it:
C -2.478 -0.058 -1.744
C -1.299 -1.017 -1.605
C -0.409 -0.765 -0.407
Si 0.274 -2.161 0.562
C -0.181 0.580 0.020
C 0.963 1.055 0.811
C 2.277 0.356 0.732
C 0.812 2.266 1.662
H -2.150 0.967 -1.919
H -3.106 -0.347 -2.586
H -3.093 -0.066 -0.843
H -0.712 -0.981 -2.530
H -1.682 -2.038 -1.547
H 1.639 -2.647 0.229
H -0.637 -3.319 0.416
H 0.332 -1.748 1.986
H 0.519 1.153 -0.725
H -1.039 1.256 0.043
H 2.342 -0.215 -0.198
H 3.098 1.073 0.779
H 2.429 -0.362 1.543
H -0.008 2.893 1.308
H 1.727 2.856 1.693
H 0.570 1.983 2.693

Product (Å), at -3.0 kcal/mol:
C -2.544 0.019 -1.657
C -1.653 -1.094 -1.132
C -0.375 -0.674 -0.417
Si 0.591 -2.158 0.201
C -0.082 0.628 -0.262
C 1.068 1.318 0.422
C 2.310 0.480 0.680
C 0.567 1.956 1.722
H -2.020 0.643 -2.382
H -3.417 -0.405 -2.151
H -2.895 0.663 -0.852
H -1.379 -1.756 -1.960
H -2.233 -1.726 -0.453
H 1.917 -2.310 -0.426
H -0.212 -3.348 -0.154
H 0.761 -2.159 1.668
H 1.360 2.137 -0.245
H -0.800 1.343 -0.656
H 2.683 0.022 -0.233
H 3.099 1.110 1.090
H 2.120 -0.306 1.412
H -0.302 2.588 1.544
H 1.346 2.565 2.178
H 0.279 1.179 2.432

Changing bonds at start, saddle and product (Å; atoms numbered as listed): C3-C6 1.53, 2.58, 2.60; C5-H17 1.08, 1.17, 2.09; C6-H17 2.21, 1.60, 1.09